Computed reactions and barriers (gas phase, no zero-point energy; relative to separate molecules; machine-learned potential, ±2 kcal/mol)

C1C[C@H]2[C@@H]1[S:1][S:2]2.O=N[C:3]12C[C:4]1=N2 → O=N[C@:3]1([S:1][C@@H]2CC[C@@H]2[S-:2])C[C:4]#[N+]1 (two become one): broken S1-S2, C3-C4; formed S1-C3; ΔE -4.7 kcal/mol   Ea = 2.5 kcal/mol